Substitution at carbon, calculated (gas phase, electronic energies; relative to the pair in contact; products in contact; closed-shell steps only)

(reaction energy; kcal/mol)
OCCCCl.[O-]O>>OCCCOO.[Cl-]  -56.4 ± 0.5
CC(C)CCCl.[O-]O>>CC(C)CCOO.[Cl-]  -36.7 ± 0.6
C[O-].FCCCCl>>COCCCF.[Cl-]  -43.7 ± 0.5
CC(=O)C(C)Cl.[F-]>>CC(=O)C(C)F.[Cl-]  -21.4 ± 0.5
CN(C)CCCl.[OH-]>>CN(C)CCO.[Cl-]  -41.4 ± 0.5
CC(Cl)C(F)F.C[O-]>>COC(C)C(F)F.[Cl-]  -43.9 ± 0.6
C#CCCCCl.[CH2-]C#N>>C#CCCCCC#N.[Cl-]  -46.5 ± 0.6
CC(Cl)C1CCC1.[F-]>>CC(F)C1CCC1.[Cl-]  -26.3 ± 0.6
FC(F)(F)OCCCl.[F-]>>FCCCl.[O-]C(F)(F)F  -26.4 ± 0.6
FCCCCl.[CH2-]C#N>>N#CCCCCF.[Cl-]  -52.7 ± 0.6
CC(C)C(C)Cl.[F-]>>CC(C)C(C)F.[Cl-]  -25.6 ± 0.5
CC(=O)C(C)Cl.[C-]#N>>CC(=O)C(C)C#N.[Cl-]  -36.8 ± 0.6
COCC(C)Cl.[CH2-]C#N>>COCC(C)CC#N.[Cl-]  -52.7 ± 0.6
C=C[O-].CSCCCl>>C=COCCSC.[Cl-]  -20.2 ± 0.6
C#CCCCl.C=C[O-]>>C#CCCOC=C.[Cl-]  -23.1 ± 0.6
C=C[O-].C[Si](C)(C)CCCl>>C=COCC[Si](C)(C)C.[Cl-]  -20.6 ± 0.7
CC(C)CCCl.[C-]#N>>[C-]#[N+]CCC(C)C.[Cl-]  -16.7 ± 0.6
C=[O+]C.CC(Cl)B(O)O>>C=O.C[OH+]B(O)C(C)Cl  5.3 ± 0.6
CSC(C)Cl.[Br-]>>CSC(C)Br.[Cl-]  5.7 ± 0.6
CC(Cl)[N+](=O)[O-].[Br-]>>CC(Br)[N+](=O)[O-].[Cl-]  6.5 ± 0.6
CC(=O)[O-].CC(Cl)[N+](=O)[O-]>>CC(=O)OC(C)Cl.O=N[O-]  -2.2 ± 0.7
N#CCCCCl.[CH2-]C#N>>N#CCCCCCl.[C-]#N  -14.5 ± 0.6
CC(Cl)c1ccc(C#N)cc1.C[O-]>>COC.N#Cc1ccc([CH-]Cl)cc1  6.9 ± 0.9
N#Cc1ccc(CCCl)cc1.[CH2-]C#N>>N#CCCc1ccc(C#N)cc1.[CH2-]Cl  15.7 ± 1.0
COc1ccc(C(C)Cl)cc1.[F-]>>CF.COc1ccc([CH-]Cl)cc1  41.9 ± 0.8